Calculated reaction energies (gas phase, electronic energies; products apart; ±0.03 eV)

reactant: CCC#CC(Cl)CCO
product: CCC#C/C=C/CO.Cl
reaction energy: 0.65 eV

reactant: CCC#CC(Cl)CCO
product: CC=C=C=CCCO.Cl
reaction energy: 1.01 eV

reactant: CCC#CC(Cl)CCO
product: C=CO.CCC=C=CCl
reaction energy: 1.03 eV

reactant: CCC#CC(Cl)CCO
product: CC/C=C1/OCCC1Cl
reaction energy: -1.09 eV

reactant: CCC#CC(Cl)CCO
product: CCC1=CC(Cl)CCO1
reaction energy: -1.43 eV

reactant: CCC#CC(Cl)CCO
product: C=O.CCC#CC(C)Cl
reaction energy: 0.82 eV

reactant: N#CC1=NC(O)CC1
product: N#CC(=N)CCC=O
reaction energy: 0.32 eV

reactant: N#CC1=NC(O)CC1
product: N#CC1=NC=CC1.O
reaction energy: 0.56 eV

reactant: N#CC1=NC(O)CC1
product: CC/C(C#N)=N\C=O
reaction energy: 0.34 eV

reactant: N#CC1=NC(O)CC1
product: N=C=C1CCC(O)=N1
reaction energy: 0.66 eV

reactant: CO[C@](C)(N=N)[C@H](C)O
product: C/C(=N\N)C(C)O.C=O
reaction energy: 0.19 eV